[3+2] cycloaddition, calculated (gas phase, no zero-point energy; relative to separate molecules; from a machine-learned potential)

reaction energy, barrier in kcal/mol
- C=[O+][O-].COCC=C=O → COCC1COOC1=O: -83.5 ± 0.4, -1.5 ± 0.4
- C=[O+][O-].CC(=C=O)c1ccc(C#N)cc1 → CC(=C=O)[C@@]12C=CC(C#N)=C[C@@H]1COO2: -28.6 ± 1.1, 5.9 ± 1.1
- N#CCC=C=O.O=[O+][O-] → N#CCC1OOOC1=O: -70.6 ± 0.7, 7.4 ± 0.6
- C#[N+][O-].O=C=CCC1CO1 → C1=NO/C(=C\CC2CO2)O1: -38.3 ± 0.7, 20.5 ± 0.7
- C=[N+]=[N-].CC(=O)CCC=C=O → CC(=O)CC/C=C1\N=NCO1: -28.2 ± 0.8, 21.9 ± 0.8
- CC=C=O.[N-]=[N+]=N → C/C=C1\NN=NO1: 1.4 ± 0.5, 22.7 ± 0.7
- C=[N+]=[N-].CC(=C=O)CC(=O)O → CC1(CC(=O)O)CN=NC1=O: -45.0 ± 0.8, 25.8 ± 0.8